Computed reactions, easiest found (gas phase, no zero-point energy; products apart; closed-shell steps only; machine-learned potential)

reaction, barrier, reaction energy (kJ/mol)
C#CCC(O)/C=C/C=O>>C=C=CC(C=O)/C=C/O,175 ± 2,13 ± 2
C#CCC(O)/C=C/C=O>>C=C=C.O=C/C=C/C=O,196 ± 2,63 ± 2
C#CCC(O)/C=C/C=O>>C#CC[C@@H]1O[C@H]1/C=C\O,227 ± 2,72 ± 2
C#CCC(O)/C=C/C=O>>C#C[C@@H]1[C@@H](O)[C@@H]1/C=C\O,247 ± 2,72 ± 2
C#CCC(O)/C=C/C=O>>O=C[C@@H]1C=C=C[C@H](O)C1,282 ± 2,43 ± 2
C#CCC(O)/C=C/C=O>>C#CC[C@@H]1O[C@H]1CC=O,291 ± 2,61 ± 2
C#CCC(O)/C=C/C=O>>C=C1CC(/C=C/C=O)O1,343 ± 2,-32 ± 2
C#CCC(O)/C=C/C(=O)C(C)(C)C>>C=C=C.CC(C)(C)C(=O)C=C=CO,310 ± 2,163 ± 2
C#CCC(O)/C=C/C(=O)C(C)(C)C>>CC(C)(C)C(=O)C1C=CCC(O)=C1,376 ± 9,-148 ± 2
O=C/C=C/C(O)Cc1ccccc1>>C=C1C=CC=CC1.O=C/C=C/C=O,255 ± 2,196 ± 2
O=C/C=C/C(O)Cc1ccccc1>>O=C/C=C/[C@@H]1CC2=CC=CC[C@H]2O1,360 ± 3,106 ± 2
O=C/C=C/C(O)Cc1ccccc1>>O=C/C=C/[C@@H]1C[C@@H]2C=CC=C[C@H]2O1,376 ± 2,136 ± 2
O=C(F)/C=C/C(O)Oc1ccccc1>>O=C/C=C/C(=O)F.Oc1ccccc1,198 ± 4,47 ± 4
O=C(F)/C=C/C(O)Oc1ccccc1>>O=C(F)[C@@H]1[C@@H]2[C@@H]3C=C[C@H]1C(=C3)O[C@@H]2O,358 ± 4,290 ± 4